[1,3] hydrogen shift: 6 computed examples (gas phase, electronic energies; closed-shell steps only)

barrier, reaction energy in kcal/mol
- CC/C(=N/OCl)C(C)CC → C/C=C(/NOCl)C(C)CC: 66 ± 1, 12 ± 1
- COC(C)(C)C(C)C(C)=O → C=C(O)C(C)C(C)(C)OC: 69 ± 1, 11 ± 1
- C/C(=C/N)C(=O)C#CNO → C/C(=C/N)C([O-])=C=C[NH+]=O: 82 ± 2, 29 ± 1
- CC(=O)C/C(CF)=N\N → C=C(O)C/C(CF)=N\N: 71 ± 1, 12 ± 1
- NC(/C=N/O)CO → NC(CO)CN=O: 80 ± 1, 16 ± 1
- C/N=C1\CC=C1S → CNC1=CC=C1S: 103 ± 1, 38 ± 1